Calculated barriers (gas phase, electronic energies)

From CC(=O)/C=C(\O)C(C)C
1. C/C(O)=C/C(=O)C(C)C; activation energy 3.0 ± 0.4 kcal/mol  ([1,5] hydrogen shift)
2. CC(=O)C=C=O.CCC; activation energy 97.4 ± 0.4 kcal/mol

---

From O=C(/C=C(\O)C1CO1)CC1CC1
1. O=C(/C=C(\O)CC1CC1)C1CO1; activation energy 3.1 ± 0.5 kcal/mol  ([1,5] hydrogen shift)
2. O=CC/C(O)=C/C(=O)CC1CC1; activation energy 54.0 ± 2.1 kcal/mol
3. CC(=O)/C(O)=C/C(=O)CC1CC1; activation energy 63.1 ± 2.1 kcal/mol
4. C1CO1.O=C=CC(=O)CC1CC1; activation energy 119.8 ± 2.1 kcal/mol

---

From CC(=O)/C=C(\O)CC(=O)O
1. C/C(O)=C/C(=O)CC(=O)O; activation energy 3.8 ± 0.4 kcal/mol  ([1,5] hydrogen shift)

---

From O=C(/C=C(\O)[SiH3])CC1CCC1
1. O=C([SiH3])/C=C(\O)CC1CCC1; activation energy 5.6 ± 0.8 kcal/mol  ([1,5] hydrogen shift)
2. O=C(/C=C\[SiH2]O)CC1CCC1; activation energy 75.8 ± 0.8 kcal/mol
3. CCC/C=C\C(=O)/C=C(\O)[SiH3]; activation energy 81.2 ± 0.8 kcal/mol

---

From C=CCCC(=O)/C=C(\O)C1CCC1
1. C=CCC/C(O)=C/C(=O)C1CCC1; activation energy 4.6 ± 0.5 kcal/mol  ([1,5] hydrogen shift)
2. C=CCC.O=C=CC(=O)C1CCC1; activation energy 68.3 ± 0.6 kcal/mol

---

From C=CCC(=O)/C=C\O
1. C=CC/C(O)=C/C=O; activation energy 3.7 ± 0.3 kcal/mol  ([1,5] hydrogen shift)
2. O=CC1CCCC1=O; activation energy 53.3 ± 0.3 kcal/mol
3. C=CCC1=CC(O)O1; activation energy 56.9 ± 0.3 kcal/mol  (ring closure (ring of 4))

---

From CC(=O)/C=C(\O)c1ccc(F)cc1
1. C/C(O)=C/C(=O)c1ccc(F)cc1; activation energy 2.7 ± 0.9 kcal/mol  ([1,5] hydrogen shift)
2. C.O=C=CC(=O)c1ccc(F)cc1; activation energy 63.5 ± 0.9 kcal/mol  (loss of methane)

---

From O=C(/C=C(\O)S)Cc1ccco1
1. O=C(S)/C=C(\O)Cc1ccco1; activation energy 2.1 ± 0.8 kcal/mol  ([1,5] hydrogen shift)
2. O=C(CC(O)=S)Cc1ccco1; activation energy 48.3 ± 0.8 kcal/mol  ([1,3] hydrogen shift)
3. O=C=CC(=O)Cc1ccco1.S; activation energy 61.9 ± 0.8 kcal/mol  (loss of hydrogen sulfide)

---

From CS/C(O)=C/C(=O)Cc1ccncc1
1. CSC(=O)/C=C(\O)Cc1ccncc1; activation energy 0.8 ± 1.0 kcal/mol  ([1,5] hydrogen shift)
2. CSC(=O)C=C=O.Cc1ccncc1; activation energy 62.2 ± 1.0 kcal/mol

---

From CC(=O)/C=C(\O)Br
1. C/C(O)=C/C(=O)Br; activation energy 0.7 ± 0.5 kcal/mol  ([1,5] hydrogen shift)
2. Br.CC(=O)C=C=O; activation energy 56.1 ± 0.5 kcal/mol  (loss of hydrogen bromide)
3. C.O=C=CC(=O)Br; activation energy 60.6 ± 0.5 kcal/mol  (loss of methane)

---

From O=C(O)C/C(O)=C/C(=O)CBr
1. O=C(O)CC(=O)/C=C(\O)CBr; activation energy 4.7 ± 0.8 kcal/mol  ([1,5] hydrogen shift)
2. O=C(CBr)C1C(=O)CC1(O)O; activation energy 57.7 ± 0.8 kcal/mol
3. CBr.O=C=CC(=O)CC(=O)O; activation energy 64.9 ± 0.8 kcal/mol  (loss of bromomethane)
4. O=C(O)CC(O)=C=C(O)CBr; activation energy 73.9 ± 0.8 kcal/mol  ([1,3] hydrogen shift)
5. C/C(O)=C/C(=O)CBr.O=C=O; activation energy 87.3 ± 0.8 kcal/mol  (loss of carbon dioxide)
6. O=C1C[C@H](O)[C@@H](C(=O)CBr)O1; activation energy 99.5 ± 0.8 kcal/mol

---

From C=CC/C(O)=C/C(C)=O
1. C=CCC(=O)/C=C(/C)O; activation energy 3.6 ± 0.4 kcal/mol  ([1,5] hydrogen shift)
2. CC1=C[C@]2(O)C[C@@H]2CO1; activation energy 61.0 ± 0.4 kcal/mol
3. CC(=O)C1CCCC1=O; activation energy 75.0 ± 2.0 kcal/mol
4. C=CC.CC(=O)C=C=O; activation energy 102.1 ± 0.4 kcal/mol  (loss of propene)